Isomers, calculated energies in kcal/mol (gas phase, no zero-point energy; best shapes found; from a machine-learned potential, ±0.5 kcal/mol)

C[C@@H]1CCC[C@H]1N < CCCC(=N)CC < C=CC(N)CCC < C=[C-]C([NH3+])CCC
0.0, 6.9, 17.5, 86.6

CC1=C(N)NC(=O)C1(C)O < C[C@@]12O[C@]1(C)C(=O)N[C@H]2N < CC(=C=N)C(C)(O)C(N)=O < CC1=C([NH3+])N=C([O-])C1(C)O < CC1=C([NH-])[NH2+]C(=O)C1(C)O
0.0, 12.0, 17.8, 44.5, 48.6

N#CC(N)(Cl)CS < N#CC(N)(S)CCl < N#CC(S)(Cl)CN < N=C1SC1(N)CCl < N#CC([NH3+])([S-])CCl
0.0, 0.9, 5.0, 13.7, 19.0

O/C=N\c1cnco1 < O=C/N=C1\CN=CO1 < O=C/N=C\C=N/C=O
0.0, 2.5, 22.9